Calculated relative energies of isomers, kcal/mol (electronic energies, gas phase; best shapes found; from a machine-learned potential, ±0.5 kcal/mol)

isomer,energy
CS/C=N/C(C)OC=O,0
C/C=N/C(OC=O)SC,6
C/C=N/[C@@H]1O[C@@H](O)CS1,8

---

isomer,energy
C=COC(=O)CN,0
NCC1OCC1=O,21
NCC(=O)C1CO1,23
N/C=C1\OCC1O,29
NC[C@@]12OC[C@@H]1O2,46